Easiest reactions found, calculated (electronic energies, gas phase; products apart, ions in contact; closed-shell steps only)

reaction, reaction energy, barrier (kcal/mol)
CN(/C=C/O)CC1CCC1>>C/N=C\CO.C=C1CCC1,20.5 ± 0.7,60.9 ± 0.8
CN(/C=C/O)CC1CCC1>>CN(CC=O)CC1CCC1,-5.7 ± 0.7,63.6 ± 0.7
CN(/C=C/O)CC1CCC1>>CN(CC1CCC1)C1CO1,10.6 ± 0.7,64.6 ± 0.7
CN(/C=C/O)CC1CCC1>>CN1C[C@H]2CC[C@@H]2[C@@H](O)C1,-13.9 ± 0.7,75.2 ± 2.1
CN(/C=C/P(C)C)CCO>>CN1CCOC1CP(C)C,-5.2 ± 0.7,44.6 ± 0.7
CN(/C=C/P(C)C)CCO>>C=CN(C)/C=C/P(C)C.O,7.0 ± 0.7,72.9 ± 0.7
CN(/C=C/P(C)C)CCO>>C=CO.CN/C=C/P(C)C,18.1 ± 0.7,80.2 ± 0.7
CN(/C=C/P(C)C)CCO>>CN1CCOC(P(C)C)C1,-5.0 ± 0.7,81.9 ± 0.7
CN(/C=C/P(C)C)CCO>>C=O.CN(C)/C=C/P(C)C,20.6 ± 0.7,100.5 ± 0.7
CS/C=C/N(C)CC1CO1>>CS/C=C/N(C)CCC=O,-21.9 ± 0.7,63.5 ± 2.1
CS/C=C/N(C)CC1CO1>>CS/C=C/N(C)/C=C/CO,-13.4 ± 0.7,64.5 ± 0.7
CS/C=C/N(C)CC1CO1>>CS/C=C/N(C)/C=C\CO,-12.2 ± 0.7,65.8 ± 0.7
CS/C=C/N(C)CC1CO1>>C/N=C\C=[S+]/C.C=CC[O-],62.6 ± 2.1,70.1 ± 2.1
C=CN(C)C[Si](C)(C)C>>CC1C[Si](C)(C)CN1C,-13.3 ± 0.6,59.2 ± 0.6
C=C/C=C\N(C)CC1CO1>>CC/C=C\C=N\CC1CO1,-12.0 ± 0.7,64.1 ± 0.7
COC/C=C/N(C)CS>>COCC/C=[N+](/C)C[S-],16.5 ± 0.6,26.7 ± 0.6
COC/C=C/N(C)CS>>COC/C=C/[NH+](C)C[S-],26.9 ± 0.6,36.5 ± 0.6
COC/C=C/N(C)CS>>C=CCN(C)CS.C=O,14.7 ± 0.6,53.8 ± 0.6
COC/C=C/N(C)CS>>COCC1CN(C)CS1,-13.6 ± 0.7,63.8 ± 2.1
COC/C=C/N(C)CS>>CO[C@H]1C[C@@H]1N(C)CS,12.4 ± 0.6,77.3 ± 0.7
COC/C=C/N(C)CS>>C.CN(/C=C/C=O)CS,-8.7 ± 0.6,89.3 ± 2.1